Loss of carbon monoxide, calculated (gas phase, no zero-point energy; products apart; closed-shell steps only; ±0.8 kcal/mol)

(barrier, reaction energy; kcal/mol)
C[Si](C)(C)COC(=O)CCC#N>>C[Si](C)(C)COCCC#N.[C-]#[O+]  112  27
CC#CCC(=O)OCOC(F)(F)F>>CC#CCOCOC(F)(F)F.[C-]#[O+]  109  24
COC(=O)COC(=O)CCN>>COCOC(=O)CCN.[C-]#[O+]  111  22
COC(=O)CC(=O)OCCC(=O)O>>COC(=O)CC(=O)OCCO.[C-]#[O+]  112  29
CC(=O)NCOC(=O)COC(C)=O>>CC(=O)NCOCOC(C)=O.[C-]#[O+]  117  25
COCC(=O)OC>>COCOC.[C-]#[O+]  94  18
COC(=O)CC(C)(C)C>>COCC(C)(C)C.[C-]#[O+]  122  26
CC(=O)OCC(=O)OCN(C)C>>CC(=O)OCOCN(C)C.[C-]#[O+]  116  19
C=CCC(=O)OCc1cccs1>>C=CCOCc1cccs1.[C-]#[O+]  103  27
CSCOC(=O)CCF>>CSCOCCF.[C-]#[O+]  107  27